Computed reactions, easiest found (electronic energies, gas phase; products apart)

product, barrier, reaction energy (kcal/mol)

From CONC(C)(S)CN
CO[NH2+]C(C)([S-])CN	32.0 ± 0.6	15.6 ± 0.6
C=C(CN)NOC.S	48.0 ± 0.6	22.4 ± 0.6
COC(C)(CN)NS	55.2 ± 0.6	-22.8 ± 0.6
CC(=N)CN.COS	66.2 ± 2.1	-2.3 ± 0.6
CNC(S)(CN)OC	81.5 ± 0.6	-26.2 ± 0.6

---

From C=C=C(NC)C(C)(O)O
C=C[C@@]1(NC)O[C@]1(C)O	32.0 ± 0.6	-2.0 ± 0.6
C=C=C(NC)C(C)=O.O	42.0 ± 0.6	4.8 ± 0.6
C=C/C(=N/C)C(C)(O)O	57.9 ± 0.6	-8.5 ± 0.6
C=C(O)O.CC#CNC	65.5 ± 0.7	30.4 ± 0.6